[4+2] cycloaddition, calculated (electronic energies, gas phase; relative to separate molecules; closed-shell steps only)

barrier, reaction energy in kJ/mol
C=C/C=C/C1CC1.C=P → C1=CC(C2CC2)PCC1: 48 ± 3, -182 ± 3
C1=CCC=C1.C=C/C=C\C=O → O=C[C@@H]1C=CC[C@H]2CC=C[C@@H]12: 76 ± 2, -145 ± 2
C=C/C=C/C(=O)O.C=P → C=CC1C=C(O)OCP1: 89 ± 3, -28 ± 3
C/C=C/C#N.C=CC(=C)C → CC1=CC[C@@H](C#N)[C@H](C)C1: 89 ± 3, -182 ± 3
C=C/C=C/C.C=C/C=C\OC → CO/C=C\[C@@H]1CCC=C[C@@H]1C: 95 ± 2, -157 ± 2
C1=CCC=C1.C=C/C=C\NC(C)=O → CC(=O)N[C@@H]1C=CC[C@@H]2CC=C[C@@H]21: 96 ± 4, -139 ± 4
C=C/C=C/Cl.c1ccoc1 → Cl/C=C/[C@@H]1C[C@H]2C=C[C@@H]1O2: 106 ± 3, -40 ± 3
C1=CCC=C1.C=C/C=C/C=O → C=C[C@@H]1C=CO[C@@H]2CC=C[C@H]12: 107 ± 2, -77 ± 2
C#CC/C=C/C=C.C=CO → C#CC[C@@H]1C=CC[C@@H](O)C1: 110 ± 2, -174 ± 2
C=C/C=C/O.C=CO → O[C@@H]1C=CCC[C@@H]1O: 115 ± 1, -170 ± 1
C#N.C=C/C=C/C#CC → CC#CC1C=CCC=N1: 118 ± 3, -71 ± 3
C/C=C\C(=O)O.c1ccncc1 → C[C@@H]1[C@H]2C=C[C@H](N=C2)[C@@H]1C(=O)O: 126 ± 4, 0 ± 4
C=C/C=C\CC(=O)O.C=CN(C)C → CN(C)[C@@H]1CC=C[C@@H](CC(=O)O)C1: 128 ± 9, -159 ± 4
C/C=C/CO.c1ccncc1 → C[C@@H]1[C@@H](CO)[C@H]2C=C[C@@H]1N=C2: 131 ± 3, -21 ± 3
C=C(C)B(O)O.c1ccncc1 → C[C@@]1(B(O)O)C[C@@H]2C=C[C@H]1N=C2: 132 ± 4, -2 ± 4
C#N.C=C/C=C/C#CC → C=CC1C=C=C(C)C=N1: 137 ± 3, 41 ± 3
C/C=C/CC.c1ccncc1 → CC[C@@H]1[C@H]2C=C[C@H](N=C2)[C@H]1C: 138 ± 3, -21 ± 3
C=C/C=C/c1ccc(C#N)cc1.C=CO → C=C[C@@H]1C=C2C=CC(C#N)=C[C@@H]2[C@H](O)C1: 141 ± 4, -27 ± 4
C=C/C=C/C1CO1.O=CO → O[C@@H]1CC=C[C@H]([C@@H]2CO2)O1: 146 ± 2, -37 ± 2
C=C/C=C/CO.c1ccncc1 → OC[C@@H]1C=CC[C@H]2C=NC=C[C@H]21: 153 ± 4, -43 ± 4
C=C/C=C/C(=O)OC.c1ccncc1 → COC(=O)[C@@H]1C=CC[C@H]2C=CC=N[C@H]21: 153 ± 4, -38 ± 4
C=C/C=C/F.c1ccncc1 → F[C@@H]1C=CC[C@H]2C=CC=N[C@@H]12: 157 ± 3, -55 ± 3
C=C(C)N.Nc1ccccc1 → C[C@@]1(N)C[C@@H]2C=C[C@H]1C=C2N: 167 ± 4, 25 ± 3
CC#C/C=C/C.c1cc[nH]c1 → CC1=C=C[C@@H](C)[C@@H]2NC=C[C@H]12: 172 ± 3, 35 ± 3
C/C=C/S(C)=O.C=COC → COC1CO[S+](C)[CH-]C1C: 245 ± 3, 28 ± 3